Loss of formaldehyde, calculated (gas phase, no zero-point energy; closed-shell steps only; machine-learned potential)

barrier in kcal/mol
NCOCO → C=O.NCO: 47.9 ± 0.4
OCOCc1ccc(Cl)cc1 → C=O.OCc1ccc(Cl)cc1: 48.8 ± 0.8
C/N=C/C(C)(/N=C\N)OC → C/N=C/C(C)=N/CN.C=O: 56.5 ± 0.7
COCS(C)=O → C=O.COSC: 63.9 ± 0.4
CSCOCC(C)=O → C=O.CSCC(C)=O: 68.0 ± 0.6
CC(=O)CCOCCO → C=O.COCCC(C)=O: 106.2 ± 0.4